Easiest reactions found, calculated (electronic energies, gas phase; products apart, ions in contact; closed-shell steps only)

product, reaction energy, barrier (kcal/mol)

Start: CC/C(=N\O)C(=O)C(C)CC
CC/C([NH+]=O)=C(\[O-])C(C)CC	9.5 ± 0.8	58.6 ± 0.8
C.C=C(N=O)C(=O)C(C)CC	41.5 ± 0.8	79.3 ± 0.8
C=CCC.CC/C(C=O)=N\O	30.5 ± 0.8	88.2 ± 0.8
Start: CP(C)CC[N+](C)(C)[O-]
C=CP(C)C.CN(C)O	7.6 ± 0.6	27.3 ± 0.6
CN(C)CCP(C)(C)=O	-77.9 ± 0.6	27.4 ± 0.7
C=[N+](C)CCP(C)C.[OH-]	18.7 ± 0.7	42.7 ± 0.6
C=C.CN(C)OP(C)C	-1.5 ± 0.6	43.1 ± 0.7
CP(C)C[CH-][N+](C)(C)O	37.5 ± 0.6	44.1 ± 0.7
CN(C)OCCP(C)C	-9.8 ± 0.6	63.9 ± 0.7
Start: C[N+](C)([O-])CC[N+](=O)[O-]
C[N+](C)(O)CC=[N+]([O-])[O-]	13.6 ± 0.6	14.0 ± 0.6
C[N+](C)=CC[N+](=O)[O-].[OH-]	18.2 ± 0.6	38.5 ± 0.7
C=[N+](C)CC[N+](=O)[O-].[OH-]	20.8 ± 0.6	45.2 ± 0.6
C=C[N+](C)(C)[O-].O=NO	21.9 ± 0.6	53.0 ± 0.7
C[N+](C)([O-])C/C=[N+](\[O-])O	11.7 ± 0.6	64.4 ± 0.6
[CH2-][N+](C)([O-])CC[N+](=O)O	64.4 ± 2.1	71.2 ± 2.1
Start: CC(=O)CCC[N+](C)(C)[O-]
C=CCC(C)=O.CN(C)O	8.8 ± 0.7	31.1 ± 0.7
CC(=O)CCC(O)N(C)C	-46.0 ± 0.7	47.2 ± 0.7
COC1(C)CCCN(C)O1	-13.7 ± 0.7	59.4 ± 0.7
CC(=O)CCCON(C)C	-9.8 ± 0.7	61.4 ± 0.7
Start: C[N+](C)([O-])CCc1ccc(Cl)cc1
C=Cc1ccc(Cl)cc1.CN(C)O	5.3 ± 0.9	26.6 ± 0.9
C[N+](C)(O)[CH-]Cc1ccc(Cl)cc1	38.0 ± 0.9	45.1 ± 0.9
CN(C)OCCc1ccc(Cl)cc1	-10.4 ± 0.9	61.9 ± 0.9
CON(C)CCc1ccc(Cl)cc1	-9.3 ± 0.9	62.5 ± 0.9
C=C1C=CC(Cl)=CC1=O.CN(C)C	-8.2 ± 0.9	92.9 ± 0.9
Start: C[N+](C)([O-])CCc1ccncc1
C=Cc1ccncc1.CN(C)O	5.5 ± 0.8	22.7 ± 0.9
CN(C)C(O)Cc1ccncc1	-46.7 ± 0.8	44.4 ± 0.9
CN(CO)CCc1ccncc1	-43.5 ± 0.8	44.5 ± 0.8
CN(C)OCCc1ccncc1	-10.5 ± 0.8	61.5 ± 0.9
CON(C)CCc1ccncc1	-7.9 ± 0.8	61.9 ± 0.9
CN(C)C.O=Cc1ccncc1	-27.6 ± 0.8	84.4 ± 0.9
Start: C[N+](C)([O-])CCCCl
C[N+]1(C)CCCO1.[Cl-]	-1.3 ± 0.6	26.1 ± 0.6
C=CCCl.CN(C)O	8.5 ± 0.6	26.7 ± 0.6
C=CC[N+](C)(C)O.[Cl-]	9.2 ± 0.6	33.1 ± 0.6
CN(C)C(O)CCCl	-46.6 ± 0.6	44.7 ± 0.6
CN(C)OCCCCl	-10.5 ± 0.6	59.1 ± 0.6
Start: C[N+](C)([O-])CCC(F)F
C=CC(F)F.CN(C)O	10.2 ± 0.6	26.1 ± 0.6
C[N+](C)(O)[CH-]CC(F)F	37.3 ± 0.6	44.8 ± 0.6
C=[N+](C)CCC(F)F.[OH-]	20.5 ± 0.6	44.8 ± 0.6
CON(C)CCC(F)F	-8.3 ± 0.6	63.8 ± 0.7
CN(C)OCCC(F)F	-10.0 ± 0.6	84.9 ± 0.6
C=[N+](C)C.[O-]CC(F)F	15.6 ± 0.6	86.8 ± 0.7
Start: C[N+](C)([O-])CC[Si](C)(C)C
C=C.CN(C)O[Si](C)(C)C	-15.4 ± 0.7	23.9 ± 0.7
CO[Si](C)(C)CCN(C)C	-58.8 ± 0.7	27.9 ± 0.7
CN(C)C(O)C[Si](C)(C)C	-45.4 ± 0.7	45.7 ± 0.8
CN(C)OCC[Si](C)(C)C	-8.4 ± 0.7	61.0 ± 0.8
CN(C)C.C[Si](C)(C)C=O	-16.2 ± 0.7	87.7 ± 0.8
Start: C[N+](C)([O-])CCBr
C=C[N+](C)(C)O.[Br-]	12.5 ± 0.6	35.9 ± 0.5
C=[N+](C)CCBr.[OH-]	17.6 ± 0.5	43.1 ± 0.5
CN(C)C(O)CBr	-47.4 ± 0.5	44.5 ± 0.5
CN(C)OCCBr	-10.4 ± 0.5	56.0 ± 0.5
CON(C)CCBr	-10.2 ± 0.5	61.0 ± 0.5
Start: C[N+](C)([O-])CCc1ccccc1
C=Cc1ccccc1.CN(C)O	5.3 ± 0.8	27.9 ± 0.9
C=[N+](C)CCc1ccccc1.[OH-]	12.2 ± 0.8	43.1 ± 0.8
CN(C)C.O=Cc1ccccc1	-30.1 ± 0.8	83.8 ± 0.9
Start: C[N+](C)([O-])CCC(F)(F)F
C=CC(F)(F)F.CN(C)O	9.9 ± 0.7	22.8 ± 0.7
C=[N+](C)CCC(F)(F)F.[OH-]	19.4 ± 0.7	44.0 ± 0.7
C[N+](C)(O)[CH-]CC(F)(F)F	39.1 ± 0.7	44.8 ± 0.7
CON(C)CCC(F)(F)F	-10.1 ± 0.7	61.7 ± 0.7
CN(C)OCCC(F)(F)F	-10.7 ± 0.7	62.6 ± 0.7
C=[N+](C)C.[O-]CC(F)(F)F	12.4 ± 0.7	84.7 ± 0.7
C=C.CN(C)OC(F)(F)F	9.3 ± 0.7	86.8 ± 0.7